Calculated relative energies of isomers, kcal/mol (gas phase, no zero-point energy; best shapes found)

| isomer | energy |
|---|---|
| C[C@@H]1C[C@H](C)SS1 | 0.0 |
| C/C=C/C(C)SS | 15.3 ± 0.5 |
| C/C=C\C(C)SS | 15.8 ± 0.5 |

| isomer | energy |
|---|---|
| C=CP=O | 0.0 |
| C=PC=O | 19.5 ± 0.3 |
| C1C2OP12 | 32.1 ± 0.3 |
| OC1C=P1 | 34.6 ± 0.3 |
| [C]1CPO1 | 62.0 ± 0.3 |

| isomer | energy |
|---|---|
| C[C@@H]1OB[Si@@H]1Br | 0.0 |
| C[BH-](C#[O+])[SiH2]Br | 1.7 ± 0.4 |
| CC1([SiH2]Br)BO1 | 7.9 ± 0.4 |
| CC1OB1[SiH2]Br | 10.0 ± 0.4 |
| CC1=[O+][BH-]1[SiH2]Br | 25.8 ± 0.4 |

| isomer | energy |
|---|---|
| CCC1(C)CC(C)=NN1 | 0.0 |
| C/C=C(\C)C/C(C)=N\N | 16.9 ± 0.6 |
| CCC(C)/C=C(/C)N=N | 22.1 ± 0.6 |
| CCC1(C)CC(C)=[NH+][N-]1 | 25.6 ± 0.6 |
| C=C(C)[N-]/[NH+]=C(/C)CC | 34.3 ± 0.6 |
| CCC1(C)C=C(C)[N-][NH2+]1 | 38.0 ± 0.6 |

| isomer | energy |
|---|---|
| CC(O)C1=COCC1 | 0.0 |
| C[C@@H](O)[C@@H]1[C]OCC1 | 37.5 ± 0.3 |
| CC(O)C1=C[OH+]C[CH-]1 | 77.0 ± 0.3 |

| isomer | energy |
|---|---|
| C[O+]=C1C=CC(=C(C)C)C=C1 | 0.0 |
| CCC=C1C=CC(=[O+]C)C=C1 | 4.9 ± 0.4 |
| CCCC1=C=C/C(=[O+]\C)C=C1 | 66.5 ± 0.5 |

| isomer | energy |
|---|---|
| CCC1(C)CC(=O)O1 | 0.0 |
| CCC(C)(O)C=C=O | 19.0 ± 0.3 |
| CCC1(C)C=C(O)O1 | 32.6 ± 0.3 |

| isomer | energy |
|---|---|
| CBNCC | 0.0 |
| C[BH2-]/[NH+]=C/C | 32.1 ± 0.3 |
| C[BH2-][NH+]1CC1 | 50.4 ± 0.3 |

| isomer | energy |
|---|---|
| O=CC1=NC(=O)NC1 | 0.0 |
| C=N/C(=C\O)N=C=O | 19.5 ± 0.6 |
| O=C=NC1(C=O)CN1 | 26.0 ± 0.6 |
| C=[NH+]/C(=C\[O-])N=C=O | 30.1 ± 0.6 |
| C=[NH+]/C(=C/[O-])N=C=O | 30.8 ± 0.6 |
| N=C/C(C=O)=N\C=O | 31.7 ± 0.6 |
| O=C1N=C2CNC2O1 | 36.9 ± 0.6 |

| isomer | energy |
|---|---|
| CC(S)CCC(C)(C)C | 0.0 |
| CCC(S)CC(C)(C)C | 1.9 ± 0.6 |
| CCC(CS)C(C)(C)C | 4.4 ± 0.6 |